Calculated reactions, lowest barriers found (gas phase, no zero-point energy; reactants and products apart; closed-shell steps only)

{
 "reactant": "C[C@]12OC[C@H]1[C@@]2(Cl)C#N",
 "reactions_kj_mol": [
  {
   "product": "C=C1OCC1C(Cl)=C=N",
   "barrier": 196,
   "reaction_energy": 50,
   "error": 3
  },
  {
   "product": "C=C1OC[C@H]1[C@@H](Cl)C#N",
   "barrier": 229,
   "reaction_energy": -52,
   "error": 3
  },
  {
   "product": "CC1(C(Cl)=C=N)C=CO1",
   "barrier": 259,
   "reaction_energy": 68,
   "error": 3
  },
  {
   "product": "C=C1[C@@H](CO)[C@@]1(Cl)C#N",
   "barrier": 322,
   "reaction_energy": 4,
   "error": 3
  }
 ]
}

{
 "reactant": "C=C(C#N)CO.CC(=N)C1=CC1",
 "reactions_kj_mol": [
  {
   "product": "CC(=N)C1(C(C)(C#N)CO)C=C1",
   "barrier": 127,
   "reaction_energy": -100,
   "error": 4,
   "type": "addition"
  },
  {
   "product": "C=C(C#N)CO[C@H]1C[C@@H]1C(C)=N",
   "barrier": 177,
   "reaction_energy": -170,
   "error": 4,
   "type": "addition"
  }
 ]
}

{
 "reactant": "C=C(CCl)C(C)(N)S",
 "reactions_kj_mol": [
  {
   "product": "C=C(CCl)C(C)([NH3+])[S-]",
   "barrier": 129,
   "reaction_energy": 69,
   "error": 2,
   "type": "[1,3] hydrogen shift"
  },
  {
   "product": "C[C@@]1(CCl)S[C@]1(C)N",
   "barrier": 218,
   "reaction_energy": -35,
   "error": 2
  },
  {
   "product": "C=CCCl.CC(N)=S",
   "barrier": 300,
   "reaction_energy": 22,
   "error": 3
  },
  {
   "product": "CC(N)/C(=C\\S)CCl",
   "barrier": 345,
   "reaction_energy": -2,
   "error": 9
  }
 ]
}

{
 "reactant": "C=C[C@H]1N[C@H](C[SiH3])O1",
 "reactions_kj_mol": [
  {
   "product": "C=CNC(C=C)O[SiH3]",
   "barrier": 138,
   "reaction_energy": -132,
   "error": 2
  },
  {
   "product": "C=CC=N.O=CC[SiH3]",
   "barrier": 150,
   "reaction_energy": -16,
   "error": 2,
   "type": "retro-[2+2] cycloaddition"
  },
  {
   "product": "C=CC=O.N=CC[SiH3]",
   "barrier": 157,
   "reaction_energy": -12,
   "error": 2,
   "type": "retro-[2+2] cycloaddition"
  }
 ]
}

{
 "reactant": "COC(S)=C=O.O=Cc1ncsn1",
 "reactions_kj_mol": [
  {
   "product": "COC(=S)C(=O)OCc1ncsn1",
   "barrier": 90,
   "reaction_energy": -200,
   "error": 4,
   "type": "addition"
  }
 ]
}

{
 "reactant": "C=C1O[C@H](Cl)[C@]2(F)CN12",
 "reactions_kj_mol": [
  {
   "product": "C=C(Cl)N1CC1(F)C=O",
   "barrier": 268,
   "reaction_energy": 24,
   "error": 3
  },
  {
   "product": "CC1=NCC(F)=C(Cl)O1",
   "barrier": 273,
   "reaction_energy": -90,
   "error": 3
  },
  {
   "product": "C#CN1C[C@@]1(F)[C@H](O)Cl",
   "barrier": 302,
   "reaction_energy": 132,
   "error": 3
  },
  {
   "product": "C=C1OC(Cl)=C2CN12.F",
   "barrier": 381,
   "reaction_energy": 210,
   "error": 3,
   "type": "loss of hydrogen fluoride"
  }
 ]
}